Lowest calculated barriers found (gas phase, no zero-point energy; products apart; closed-shell steps only; machine-learned potential)

product, barrier, reaction energy (kJ/mol)

Reactions of CC(CN)CN
C[C-](CN)C[NH3+]	288 ± 2	+265 ± 2  ([1,3] hydrogen shift)
C=C(C)CN.N	315 ± 2	+53 ± 2  (loss of ammonia)
C.N/C=C/CN	399 ± 9	+69 ± 2  (loss of methane)
C=N.CCCN	443 ± 2	+96 ± 2
CC(C=N)CN.[H][H]	445 ± 2	+125 ± 2  (loss of hydrogen)
CC(N)CCN	500 ± 2	-3 ± 2

Reactions of NCC(CS)OC(F)(F)F
N/C=C\CS.OC(F)(F)F	239 ± 3	+44 ± 3
NC/C=C/S.OC(F)(F)F	246 ± 3	+68 ± 3
NC/C=C\S.OC(F)(F)F	254 ± 3	+66 ± 3
[NH3+]C[C-](CS)OC(F)(F)F	268 ± 3	+251 ± 3  ([1,3] hydrogen shift)
NCC(F)CS.O=C(F)F	283 ± 3	+44 ± 3
F.FC1(F)NCC(CS)O1	311 ± 3	+9 ± 3  (loss of hydrogen fluoride)
C=C(CN)OC(F)(F)F.S	338 ± 9	+90 ± 3  (loss of hydrogen sulfide)
C=N.FC(F)(F)OCCS	464 ± 3	+101 ± 3

Reactions of C#CCCC(CN)CC#N
C#CCCC1CNC(=N)C1	278 ± 3	-27 ± 3
C#CCC/C=C\N.C=C=N	310 ± 3	+189 ± 3
N#CCC1CCC=CNC1	358 ± 3	-121 ± 3
C#CCCCCC#N.C=N	450 ± 3	+92 ± 3